Hydrogen transfer between molecules, calculated (gas phase, electronic energies; relative to the pair in contact; products in contact)

barrier, reaction energy in kJ/mol
C=C=Cc1ccc(Cl)cc1.C[O-]>>C=C=[C-]c1ccc(Cl)cc1.CO  3 ± 4  -25 ± 4
C=C=CCN.C[O-]>>CO.[CH2-]C#CCN  4 ± 2  -30 ± 2
C=C=CN(C)C.[OH-]>>O.[CH2-]C#CN(C)C  9 ± 2  -12 ± 2
C=C=Cc1ccncc1.C[O-]>>C=C=CC1=C=C[N-]C=C1.CO  37 ± 3  +35 ± 3
C=C=CS(C)(=O)=O.O=N[O-]>>C=C=C=S(C)(=O)[O-].O=NO  42 ± 3  +34 ± 3
C=C=CCOC.[CH2-]C#N>>CC#N.[CH2-]C#CCOC  45 ± 3  +5 ± 3
C=C=CS(C)(=O)=O.[BH4-]>>B.C=CC=S(C)(=O)[O-]  46 ± 2  -24 ± 2
C=C=Cc1ccc(OC)cc1.[CH2-]C#N>>C=C=[C-]c1ccc(OC)cc1.CC#N  51 ± 4  -5 ± 4
C=C=Cc1ccncc1.[OH-]>>C=C=Cc1c[c-]ncc1.O  56 ± 3  +50 ± 3
C=C=COc1ccccc1.C=[NH2+]>>C=C/C=[O+]\c1ccccc1.C=N  56 ± 4  -28 ± 4
C=C=CCC#N.C=C[O-]>>CC=O.[CH-]=C=CCC#N  77 ± 3  +37 ± 3
C=C=CF.C=[NH2+]>>C=N.[CH2+]/C=C/F  89 ± 2  +39 ± 2
C=C=CP(C)C.[BH4-]>>B.C/[C-]=C/P(C)C  102 ± 2  +95 ± 2
C=C=CC(N)=O.[C-]#N>>C#N.C=C=C=C(N)[O-]  102 ± 2  +81 ± 2
C=C=CCC=C.[BH4-]>>B.C=CC/C=C\[CH2-]  105 ± 2  +61 ± 2